Isomers by computed energy, kJ/mol (gas phase, electronic energies; best shapes found; ±2 kJ/mol)

| isomer | energy |
|---|---|
| C=C(C)C(Br)SC | 0 |
| C=CC(C)(Br)SC | 4 |
| CS[C@@H]1C[C@@]1(C)Br | 30 |
| CS[C@H]1[C@H](C)[C@@H]1Br | 36 |

---

| isomer | energy |
|---|---|
| OCN1COC=C[SiH2]1 | 0 |
| C=N[SiH2]C(C=O)CO | 29 |
| O/C=N/CO/C=C\[SiH3] | 112 |